Calculated relative energies of isomers, eV (gas phase, electronic energies; best shapes found; ±0.02 eV)

| isomer | energy |
|---|---|
| CC1=CCC(C)=NN=C1F | 0.00 |
| C=C1CC=C(C)C(F)=NN1 | 0.38 |
| C=C1C=CC(C)=C(F)NN1 | 0.71 |
| C=C1CC=C(C)C(F)=[NH+][N-]1 | 1.28 |

| isomer | energy |
|---|---|
| CCCC(F)C(C)=S | 0.00 |
| CCC(CF)C(C)=S | 0.10 |
| CCC(F)/C=C(\C)S | 0.13 |
| C/C=C/C(C)(S)CF | 0.21 |
| CC/C=C(/C)C(F)S | 0.24 |
| CC[C@H]1[C@H](F)[C@@]1(C)S | 0.59 |

| isomer | energy |
|---|---|
| N=C[C@@H]1O[C@@H]1C=O | 0.00 |
| O=CC1C=NOC1 | 0.15 |
| C1=NOC[C@H]2O[C@@H]12 | 1.19 |
| C=CO/C=C\N=O | 1.84 |
| [C]1NOC[C@H]2O[C@@H]12 | 2.63 |

| isomer | energy |
|---|---|
| C[C@H](F)N1OC[C@@H](Br)C1(C)C | 0.00 |
| C[C@H]1OC[C@@H](Br)C(C)(C)N1F | 0.47 |
| C=CN(F)C(C)(C)C(Br)CO | 1.27 |

| isomer | energy |
|---|---|
| BC(=C=C(C)C=O)N=C | 0.00 |
| B/C(C#CC)=N/CC=O | 0.31 |
| C=NC1=C=C(C)C=[O+][BH2-]1 | 0.39 |
| BC1=C2C(C)=COCN12 | 1.15 |
| B/C(=N/C)C1=C(C=O)C1 | 1.23 |

| isomer | energy |
|---|---|
| FCOc1c[nH]cn1 | 0.00 |
| FCOC1=NC=NC1 | 0.36 |
| N=C1C=C(OCF)N1 | 1.84 |
| FCOC1=NCN[C]1 | 1.91 |
| N=C(OCF)C1C=N1 | 2.01 |
| N=CC1N=C1OCF | 2.37 |
| FCOC1=N[C@H]2N[C@@H]12 | 2.78 |

| isomer | energy |
|---|---|
| C/C=C1/COC(Cl)C1=N | 0.00 |
| CC#CC(=N)C(Cl)OC | 1.30 |
| C/C=C1\C(=N)C1(Cl)OC | 2.23 |
| C/C=C1N=C/1C(Cl)OC | 2.32 |

| isomer | energy |
|---|---|
| C[C@]12OC[C@H](NO1)[C@@H]2S | 0.00 |
| C[C@@]1(ON)OC=C[C@@H]1S | 0.35 |
| C=C1ON[C@@H](CO)[C@@H]1S | 0.50 |
| C=C1OC[C@H](NO)[C@@H]1S | 0.50 |
| C=C1OCC(CS)NO1 | 0.77 |
| CC1([CH-][SH2+])OCC=NO1 | 2.68 |

| isomer | energy |
|---|---|
| CC1=NCC=CS1 | 0.00 |
| C=C/C=N/C(C)=S | 0.60 |
| CC(=S)N1C=CC1 | 1.11 |
| C[C@H]1S[C@@H]2C=CN12 | 1.87 |
| C[C@]1(S)[C@H]2C=CN21 | 2.52 |

| isomer | energy |
|---|---|
| BSCCC(=C)C | 0.00 |
| [BH3-][S+]1CC=C(C)C1 | 0.49 |
| [BH3-][S+]1CC1C(=C)C | 1.33 |